[1,2] hydrogen shift, calculated reaction energy and barrier (gas phase, electronic energies; closed-shell steps only; ±0.6 kcal/mol)

(reaction energy, barrier; kcal/mol)
C[C@@]1(N)N=CCS[C@H]1Br>>C[C@@]1(N)N[C]CS[C@H]1Br  33  81
SC=C1NC=CN1>>[S-]Cc1[nH]cc[nH+]1  -2  34
COC1=NNCN1>>COC1=[NH+]C[N-]N1  39  68
C/N=N\C(C)=N>>C=[NH+][N-]C(C)=N  -4  57
c1ncc(C2CC2)[nH]1>>[c-]1[nH]c(C2CC2)c[nH+]1  26  71
CCC1(O)N=NCO1>>CCC1(O)[N-][NH+]=CO1  18  57
FC(F)(F)c1cnc[nH]1>>FC(F)(F)c1c[nH+][c-][nH]1  26  74
CC1CNN=C1C(=O)C(N)=S>>CC1CN=[NH+]/C1=C(/[O-])C(N)=S  5  61
C1CNC[SiH2]C1>>[CH-]1[NH2+]CCC[SiH2]1  50  79
[NH2+]=C=C=C=C([O-])Br>>N=CC#CC(=O)Br  -24  54
CC1CNC(N=O)=N1>>CC1=[NH+]/C(=N/[O-])NC1  17  62
C[C@@H]1ON=C[C@](O)(CCl)O1>>C[C@@H]1ON[C][C@](O)(CCl)O1  34  83